Computed reactions, easiest found (gas phase, no zero-point energy; products apart; machine-learned potential)

CC(=N)C1(C)[C@H](C)[C@H]1C
  C=CC(C)/C(C)=C(/C)N   barrier 35.0 ± 0.6 kcal/mol   energy change 0.6 ± 0.6 kcal/mol
  C=C(C(C)=N)C(C)CC   barrier 70.0 ± 2.1 kcal/mol   energy change -6.0 ± 0.6 kcal/mol
  C.C[C@@H]1[C@@H](C)C1(C)C#N   barrier 97.7 ± 0.7 kcal/mol   energy change 2.1 ± 0.6 kcal/mol  (loss of methane)